Substituent effects on [R]NCC(=O)O (loss of carbon dioxide), computed (gas phase, electronic energies; products apart; closed-shell steps only; lowest routes found)

R = bromo: O=C(O)CNBr → CNBr.O=C=O

| R | barrier (kcal/mol) | reaction energy (kcal/mol) |
|---|---|---|
| isopropyl | 74.0 ± 0.6 | -3.6 ± 0.6 |
| methyl | 74.3 ± 0.4 | -3.5 ± 0.4 |
| cyclopropyl | 75.2 ± 0.6 | -4.3 ± 0.6 |
| aminomethyl | 75.7 ± 0.5 | -3.0 ± 0.5 |
| trimethylsilyl | 77.2 ± 0.6 | -3.2 ± 0.6 |
| dihydroxyboryl | 77.3 ± 0.6 | -3.9 ± 0.6 |
| 4-methoxyphenyl | 77.5 ± 0.9 | -4.3 ± 0.9 |
| carbamoyl | 77.5 ± 0.6 | -3.8 ± 0.6 |
| 4-aminophenyl | 77.6 ± 0.8 | -4.1 ± 0.8 |
| methylthio | 77.6 ± 0.5 | -3.9 ± 0.5 |
| fluoromethyl | 77.7 ± 0.5 | -4.8 ± 0.5 |
| difluoromethyl | 77.8 ± 0.6 | -4.6 ± 0.6 |
| isopropenyl | 77.9 ± 0.6 | -3.9 ± 0.6 |
| fluoro | 77.9 ± 0.4 | -5.3 ± 0.4 |
| silyl | 78.0 ± 0.4 | -4.0 ± 0.4 |
| phenyl | 78.0 ± 0.8 | -4.1 ± 0.8 |
| vinyl | 78.1 ± 0.5 | -4.1 ± 0.5 |
| 4-fluorophenyl | 78.1 ± 0.8 | -4.3 ± 0.8 |
| acetyl | 78.1 ± 0.6 | -3.8 ± 0.6 |
| 2-hydroxyethyl | 78.2 ± 0.6 | -3.7 ± 0.6 |
| dimethylphosphino | 78.3 ± 0.6 | -3.4 ± 0.6 |
| 2-thienyl | 78.3 ± 0.7 | -4.6 ± 0.7 |
| 4-chlorophenyl | 78.3 ± 0.8 | -4.3 ± 0.8 |
| formyl | 78.3 ± 0.5 | -4.2 ± 0.5 |
| carboxy | 78.3 ± 0.6 | -4.7 ± 0.6 |
| cyclobutyl | 78.5 ± 0.6 | -4.7 ± 0.6 |
| dimethylamino | 78.7 ± 0.6 | -4.7 ± 0.6 |
| 4-pyridyl | 78.7 ± 0.8 | -4.5 ± 0.8 |
| acetoxy | 78.8 ± 0.6 | -5.6 ± 0.6 |
| benzyl | 79.0 ± 0.8 | -4.3 ± 0.8 |
| methoxymethyl | 79.2 ± 0.6 | -4.5 ± 0.6 |
| 2-oxopropyl | 79.4 ± 0.6 | -3.8 ± 0.6 |
| tert-butyl | 79.5 ± 0.6 | -3.6 ± 0.6 |
| cyano | 79.6 ± 0.5 | -5.5 ± 0.5 |
| cyanomethyl | 79.6 ± 0.6 | -5.1 ± 0.6 |
| oxiranyl | 79.8 ± 0.6 | -4.7 ± 0.6 |
| 2-furyl | 79.9 ± 0.7 | -5.7 ± 0.7 |
| hydroxy | 80.2 ± 0.4 | -4.8 ± 0.4 |
| bromo | 80.4 ± 0.4 | -4.9 ± 0.4 |
| chloro | 80.5 ± 0.4 | -5.0 ± 0.4 |
| trifluoromethoxy | 80.8 ± 0.7 | -5.4 ± 0.7 |
| carboxymethyl | 80.9 ± 0.6 | -4.8 ± 0.6 |
| methoxy | 80.9 ± 0.5 | -4.6 ± 0.5 |
| phenoxy | 80.9 ± 0.8 | -5.0 ± 0.8 |
| trifluoromethyl | 81.0 ± 0.6 | -5.5 ± 0.6 |
| amino | 81.0 ± 0.4 | -2.4 ± 0.4 |
| mercapto | 81.6 ± 0.4 | -3.6 ± 0.4 |